Computed barriers and reaction energies (gas phase, electronic energies; products apart; machine-learned potential, ±0.6 kcal/mol)

CC([C:3](C)(F)[CH2:2][PH:1]C)=[O:4] → C/C(=[C:3](/C)F)[OH:4].C[P:1]=[CH2:2] (fragmentation): broken P1–H5, C2–C3; formed O4–H5; energy change 40 kcal/mol, barrier 54 kcal/mol

CC(F)(C[PH:1]C)[C:2](C)=[O:3] → C[C@]1(F)C[P:1](C)[C@:2]1(C)[OH:3] (rearrangement): broken P1–H4; formed P1–C2, O3–H4; energy change 5 kcal/mol, barrier 55 kcal/mol

CC(F)(C[PH:1]C)[C:2](C)=[O:3] → C[C@@]1(F)C[P:1](C)[O:3][C@H:2]1C (rearrangement): broken P1–H4; formed P1–O3, C2–H4; energy change -17 kcal/mol, barrier 63 kcal/mol

CPC[C:1](C(C)=O)([CH3:2])[F:3] → CPC[C:1](C(C)=O)=[CH2:2].[FH:3] (loss of hydrogen fluoride): broken C1–F3, C2–H4; formed F3–H4; energy change 15 kcal/mol, barrier 69 kcal/mol

CC(F)(CP[CH3:1])[C:2](C)=[O:3] → C[C@]1(F)CP[CH2:1][C@:2]1(C)[OH:3] (rearrangement): broken C1–H4; formed C1–C2, O3–H4; energy change -7 kcal/mol, barrier 82 kcal/mol

CC(F)(C[PH:1]C)[C:2](=O)[CH3:3] → CC(F)(C[P:1](C)[CH3:3])[CH:2]=O (rearrangement): broken P1–H4, C2–C3; formed P1–C3, C2–H4; energy change 2 kcal/mol, barrier 94 kcal/mol